Computed reactions and their energies (gas phase, no zero-point energy; products apart; machine-learned potential, ±0.02 eV)

CN=[C:1]=[C:2](/C(C)=N/C)[SH:3]>>C/N=[C:1]1/[CH:2](/C(C)=N/C)[S:3]1
broken S3–H4; formed C1–S3, C2–H4
energy change -0.19 eV

C/N=C(\C)[C:3](S)=C=[N:2][CH3:1]>>C/N=C(\C)[C:3](S)(C#[N:2])[CH3:1]
broken C1–N2; formed C1–C3
energy change -1.07 eV

CN=[C:1]=C(/C(C)=N/C)[SH:2]>>C/N=C(\C)C(/[CH:1]=N/C)=[S:2]
broken S2–H3; formed C1–H3
energy change -0.21 eV

C=C/[C:1](=[N:2]/[OH:3])[SiH2:4]C>>C=C[C:1]#[N:2].C[SiH2:4][OH:3]
broken C1–Si4, N2–O3; formed O3–Si4
energy change -2.21 eV

C=C/C([SiH2]C)=[N:1]/[OH:2]>>C=C/C([SiH2]C)=[NH+:1]/[O-:2]
broken O2–H3; formed N1–H3
energy change +0.28 eV

C=C/[C:1](=N/[OH:2])[SiH2]C>>C=C[CH:1](N=[O:2])[SiH2]C
broken O2–H3; formed C1–H3
energy change +0.79 eV